Loss of fluoromethane: 4 computed examples (electronic energies, gas phase; products apart; closed-shell steps only; from a machine-learned potential)

barrier, reaction energy in kcal/mol
CCC(N)(N)CF | CCC(=N)N.CF | 82 ± 1 | +12 ± 1
CCCOC(C)(O)CF | CCCOC(C)=O.CF | 88 ± 1 | -1 ± 1
CN(C)/C(F)=N/O | CF.CN=C=NO | 102 ± 1 | +32 ± 1
CCC(CF)(OC)C(C)C | CCC(OC)=C(C)C.CF | 90 ± 2 | +21 ± 1